Calculated reaction energies (gas phase, no zero-point energy; products apart; from a machine-learned potential)

Reactant: C=C1C[C@H](Br)PS[C@H]1F
Product: C/C(=C/F)CC(Br)P=S
Reaction energy: 6.6 ± 0.6 kcal/mol

Reactant: C=C1C[C@H](Br)PS[C@H]1F
Product: C/C(=C\F)CC(Br)P=S
Reaction energy: 5.9 ± 0.6 kcal/mol

Reactant: C=C1C[C@H](Br)PS[C@H]1F
Product: F[C@H]1C[C@@]12C[C@H](Br)PS2
Reaction energy: 10.2 ± 0.6 kcal/mol

Reactant: CC#CC(CN)C(C)(C)OC
Product: C=N.CC=C=CC(C)(C)OC
Reaction energy: 22.1 ± 0.8 kcal/mol

Reactant: CC#CC(CN)C(C)(C)OC
Product: C=C(C#CC)C(C)(C)OC.N
Reaction energy: 10.2 ± 0.8 kcal/mol

Reactant: CC#CC(CN)C(C)(C)OC
Product: CC1=CC(CN)C(C)(C)OC1
Reaction energy: -34.7 ± 0.8 kcal/mol

Reactant: CC#CC(CN)C(C)(C)OC
Product: COC(C)(C)C1(CN)C=C1C
Reaction energy: 17.8 ± 0.8 kcal/mol

Reactant: CC#CC(CN)C(C)(C)OC
Product: COC(C)(C)C1C=C(C)NC1
Reaction energy: -28.9 ± 0.8 kcal/mol

Reactant: CC#CC(CN)C(C)(C)OC
Product: C#CC.COC(C)(C)C1CN1
Reaction energy: 34.9 ± 0.8 kcal/mol

Reactant: CC#CC(CN)C(C)(C)OC
Product: C.CC#C/C(CN)=C(/C)OC
Reaction energy: 15.6 ± 0.8 kcal/mol

Reactant: C=C/C(=N/CN)SC=S
Product: C=C/C(=N/C=N)SCS
Reaction energy: -1.3 ± 0.6 kcal/mol

Reactant: C=C/C(=N/CN)SC=S
Product: NCN=C=CCSC=S
Reaction energy: 4.9 ± 0.6 kcal/mol

Reactant: C=C/C(=N/CN)SC=S
Product: C=CC(=S)/N=C/N.C=S
Reaction energy: 8.4 ± 0.6 kcal/mol

Reactant: C=C/C(=N/CN)SC=S
Product: CC=C=NCN.S=C=S
Reaction energy: -1.1 ± 0.6 kcal/mol

Reactant: C=C/C(=N/CN)SC=S
Product: C=CC(=S)N(C=S)CN
Reaction energy: -12.2 ± 0.6 kcal/mol

Reactant: C=C/C(=N/CN)SC=S
Product: C/C=C(\N=C\N)SC=S
Reaction energy: -15.2 ± 0.6 kcal/mol

Reactant: C=C1C[C@H](Cl)N[C@H]1C
Product: C=C1CC=NC1C.Cl
Reaction energy: 15.3 ± 0.6 kcal/mol

Reactant: C=C1C[C@H](Cl)N[C@H]1C
Product: C/C=C(/CCl)CC=N
Reaction energy: 12.5 ± 0.6 kcal/mol

Reactant: C=C1C[C@H](Cl)N[C@H]1C
Product: C/C=C(\C)CC(=N)Cl
Reaction energy: 4.8 ± 0.6 kcal/mol

Reactant: C=C1C[C@H](Cl)N[C@H]1C
Product: C[C@@H]1N2[C@@H](Cl)C[C@@]12C
Reaction energy: 29.5 ± 0.6 kcal/mol

Reactant: C=C1C[C@H](Cl)N[C@H]1C
Product: C[C@@H]1N2[C@@H](Cl)C[C@]12C
Reaction energy: 32.7 ± 0.6 kcal/mol

Reactant: N#CN1CC=CNS1
Product: N=C=NC/C=C\N=S
Reaction energy: 24.6 ± 2.1 kcal/mol

Reactant: N#CN1CC=CNS1
Product: C1=NC/C=C\NSN=1
Reaction energy: 12.2 ± 0.6 kcal/mol

Reactant: N#CN1CC=CNS1
Product: N#CC(C=N)CN=S
Reaction energy: 17.1 ± 2.1 kcal/mol

Reactant: N#CN1CC=CNS1
Product: N#CNC/C=C\N=S
Reaction energy: 20.4 ± 2.1 kcal/mol

Reactant: CCCC[C@H]1O[C@H](C)[C@H](S)S1
Product: CCCC[C@H](S)O[C@H](C)C=S
Reaction energy: 20.4 ± 0.8 kcal/mol